Calculated reaction energies (gas phase, no zero-point energy; reactants and products apart; closed-shell steps only)

NC(O)C1=NC1.O=CNNCO

| product | reaction energy (kJ/mol) |
|---|---|
| N[C@@H](O)[C@]1(N(CO)NC=O)CN1 | -149 ± 4 |

C[SiH]1CNC(=O)OC1=O

| product | reaction energy (kJ/mol) |
|---|---|
| C[SiH]1CNC(=O)O1.[C-]#[O+] | -107 ± 3 |
| C[SiH]1CN=C(O)OC1=O | +50 ± 3 |
| C[SiH](CN=C=O)C(=O)O | +4 ± 3 |
| C[Si]1=C(O)OC(=O)NC1 | +169 ± 3 |
| C[Si](=C=O)CNC(=O)O | +84 ± 3 |

CC(=O)CSN.COc1nccnn1

| product | reaction energy (kJ/mol) |
|---|---|
| CO[C@@]12N=C[C@@H](N=N1)O[C@@]2(C)CSN | +47 ± 4 |
| COC1=NC(CC(=O)CSN)C=NN1 | -66 ± 4 |

C/C(CBr)=C(/Cl)SCO

| product | reaction energy (kJ/mol) |
|---|---|
| C=O.CC(CBr)C(=S)Cl | +67 ± 3 |
| C/C(CBr)=C(\S)Cl.C=O | +84 ± 3 |
| CC(CO)(CBr)C(=S)Cl | -9 ± 3 |
| C[C@@]1(CBr)OCS[C@H]1Cl | -39 ± 3 |

C=C1SOO/C(=C\CP)C1C

| product | reaction energy (kJ/mol) |
|---|---|
| C=C([S+]=O)C(C)/C([O-])=C/CP | -131 ± 9 |

CC(S)CC=S.S=CC1CNO1

| product | reaction energy (kJ/mol) |
|---|---|
| CC(S)CCSS/C=C1\CNO1 | -146 ± 4 |